Computed barriers and reaction energies (electronic energies, gas phase; products apart; closed-shell steps only; machine-learned potential)

C=C(/C=C/c1ccc(C(F)(F)F)cc1)[NH:1][C:2](=O)[CH3:3] → C=C(/C=C/c1ccc(C(F)(F)F)cc1)[N:1]=[C:2]=O.[CH4:3] (loss of methane): broken N1-H4, C2-C3; formed C3-H4; Ea = 349 ± 5 kJ/mol, reaction energy 58 ± 5 kJ/mol

CC(=O)C(/C=[CH:2]/F)=[CH2:1] → CC(=O)C1=C[CH:2](F)[CH2:1]1 (ring closure (ring of 4)): formed C1-C2; Ea = 161 ± 2 kJ/mol, reaction energy 31 ± 2 kJ/mol

CC(C(/C=C/F)=[CH2:1])=[O:2] → CC1=C(/C=C/F)[CH2:1][O:2]1 (ring closure (ring of 4)): formed C1-O2; Ea = 227 ± 2 kJ/mol, reaction energy 110 ± 2 kJ/mol

O=C([C:2](/C=C/F)=[CH2:1])[CH3:3] → O=C1[C:2](/C=C/F)([CH3:1])[CH2:3]1 (rearrangement): broken C3-H4; formed C1-H4, C2-C3; Ea = 288 ± 9 kJ/mol, reaction energy 113 ± 2 kJ/mol

C[C:3](C(=[CH2:1])/[CH:2]=C/F)=[O:4] → C[C:3]1([OH:4])C(=[C:2]=CF)[CH2:1]1 (rearrangement): broken C2-H5; formed C1-C3, O4-H5; Ea = 319 ± 2 kJ/mol, reaction energy 207 ± 2 kJ/mol

C#CC/[CH:2]=C/C(CCl)=[CH2:1] → C#CC[CH:2]1C=C(CCl)[CH2:1]1 (ring closure (ring of 4)): formed C1-C2; Ea = 193 ± 3 kJ/mol, reaction energy 37 ± 3 kJ/mol

ClCC(/C=[CH:2]/C[C:3]#[CH:4])=[CH2:1] → ClCC1=C[CH:2]2C[C:3]2=[CH:4][CH2:1]1 (rearrangement): formed C1-C4, C2-C3; Ea = 193 ± 3 kJ/mol, reaction energy -17 ± 3 kJ/mol

C=C(CCl)/[CH:1]=C/[CH2:2][C:3]#[CH:4] → C=C(CCl)[CH:1]1C=[CH:2][CH:3]=[CH:4]1 (rearrangement): broken C2-H5; formed C1-C4, C3-H5; Ea = 293 ± 3 kJ/mol, reaction energy -123 ± 3 kJ/mol

C=C(B(O)O)/[CH:1]=[CH:2]/[CH2:3]C#[CH:4] → C(=[CH2:3])=[CH2:4].C=C(B(O)O)[C:1]#[CH:2] (fragmentation): broken C1-H5, C2-C3; formed C4-H5; Ea = 296 ± 3 kJ/mol, reaction energy 149 ± 3 kJ/mol